Isomers by computed energy, kJ/mol (gas phase, electronic energies; best shapes found)

| isomer | energy |
|---|---|
| NC(=O)C(C=S)C/C=C/C(F)(F)F | 0 |
| C=CC(S/C=C\C(N)=O)C(F)(F)F | 7 ± 4 |
| C=CC(S/C=C\C(=N)O)C(F)(F)F | 61 ± 4 |
| C=CC(SC=C=C(N)O)C(F)(F)F | 167 ± 4 |
| C=CC([S+]1[CH-]CC(=N)O1)C(F)(F)F | 261 ± 4 |

| isomer | energy |
|---|---|
| O=C1N[C@@H]2CCC[C@H]1C2 | 0 |
| O=C=NC1CCCCC1 | 32 ± 3 |
| OC1=N[C@@H]2CCC[C@H]1C2 | 55 ± 3 |
| O=CN1[C@@H]2CCC[C@H]1C2 | 139 ± 3 |
| O=CN1[C@@H]2CCCC[C@@H]21 | 164 ± 3 |
| C=CCCC/C=N\C=O | 203 ± 3 |

| isomer | energy |
|---|---|
| O=CC1CC=C(CF)SC1 | 0 |
| C=CC(CF)S/C=C/C=O | 82 ± 3 |
| O=CC(C=S)C/C=C/CF | 96 ± 3 |

| isomer | energy |
|---|---|
| C=C(CC)C(N)=S | 0 |
| C/C=C1/CC1(N)S | 163 ± 2 |
| C/C=C1/CC1([NH3+])[S-] | 259 ± 2 |

| isomer | energy |
|---|---|
| C=C[C@@H]1S[C@@H](C)OB1O | 0 |
| OB(O)/C=C\CCC=S | 33 ± 3 |
| OB(O)/C=C/CCC=S | 39 ± 3 |
| C=CSC(C=C)B(O)O | 49 ± 3 |

| isomer | energy |
|---|---|
| C/C=C(/C)C#CC=C=C(C)O | 0 |
| C/C=C(C)\C=C1C=C/1C(C)=O | 6 ± 2 |
| CC1=C=C2/C(=C(/C)O)[C@@H]2[C@@H]1C | 219 ± 9 |

| isomer | energy |
|---|---|
| CCNC#CC1=CCNC1 | 0 |
| CCN=C=C=C1CCNC1 | 4 ± 3 |
| CCN=C=[C-]C1=CC[NH2+]C1 | 181 ± 3 |

| isomer | energy |
|---|---|
| O=C(Br)C1CC1 | 0 |
| BrC1CC=CO1 | 16 ± 2 |
| BrC1=CCCO1 | 37 ± 2 |
| BrC1=[O+][CH-]CC1 | 224 ± 9 |

| isomer | energy |
|---|---|
| FC(F)(F)C1=CCCCS1 | 0 |
| FC(F)(F)/C=C/CCC=S | 84 ± 3 |
| C=CSC(C=C)C(F)(F)F | 105 ± 3 |

| isomer | energy |
|---|---|
| CC[C@@H](C)C[Si@@H](O)CC | 0 |
| CC[C@@H](C)C[Si@H](O)CC | 0 |
| CC[C@@H](C)[C@@H](CC)[SiH2]O | 49 ± 3 |
| CC[SiH2][C@@H](O)[C@H](C)CC | 197 ± 3 |